Calculated reaction path (electronic energies, gas phase; from a machine-learned potential, ±0.5 kcal/mol)

C/N=C/C(N)CF → CN[C@H]1N[C@@H]1CF

16
reactant, positions in Å
C 1.271 1.286 1.917
N 0.216 0.966 0.975
C 0.511 0.202 0.009
C -0.516 -0.194 -1.015
N -1.851 0.217 -0.625
C -0.520 -1.706 -1.180
F 0.723 -2.141 -1.625
H 1.415 2.364 1.934
H 2.220 0.798 1.679
H 0.956 0.983 2.915
H 1.513 -0.214 -0.125
H -0.197 0.236 -1.971
H -1.778 0.889 0.131
H -2.345 0.647 -1.391
H -1.266 -2.004 -1.915
H -0.734 -2.190 -0.228

16
transition state, 59.1 kcal/mol above the reactant
C 1.005 1.441 1.934
N 0.347 1.107 0.690
C 0.458 -0.007 0.055
C -0.530 -0.228 -1.038
N -1.723 0.034 -0.255
C -0.408 -1.642 -1.567
F 0.835 -1.833 -2.184
H 1.395 2.454 1.884
H 1.821 0.746 2.107
H 0.286 1.371 2.748
H 1.213 -0.723 0.361
H -0.317 0.455 -1.888
H -0.569 1.528 0.443
H -2.521 -0.369 -0.747
H -1.181 -1.833 -2.308
H -0.493 -2.363 -0.754

16
product, +17.9 kcal/mol relative to the reactant
C 0.681 1.456 1.934
N 0.787 1.200 0.501
C 0.222 -0.048 0.139
C -0.482 -0.237 -1.132
N -1.257 -0.177 0.126
C -0.402 -1.543 -1.850
F 0.656 -1.531 -2.745
H 1.087 2.440 2.154
H 1.279 0.720 2.470
H -0.348 1.401 2.300
H 0.773 -0.896 0.529
H -0.627 0.626 -1.772
H 0.327 1.938 -0.015
H -1.532 -1.113 0.407
H -1.310 -1.740 -2.420
H -0.236 -2.360 -1.144

Bond lengths, start to saddle to product (Å; atoms in order): N5-H13 1.01, 2.01, 2.65; N2-H13 2.17, 1.04, 1.01; C3-N5 2.45, 2.20, 1.48